Calculated reactions, lowest barriers found (gas phase, no zero-point energy; products apart; closed-shell steps only; machine-learned potential, ±3 kJ/mol)

Reactant: C=CC[C@@](F)(CF)[C@@H](C)F
Product: C=C/C=C(/CF)C(C)F.F
Barrier: 259 kJ/mol
Reaction energy: 49 kJ/mol

Reactant: C=CC[C@@](F)(CF)[C@@H](C)F
Product: C=CCC(F)(C=C)CF.F
Barrier: 265 kJ/mol
Reaction energy: 74 kJ/mol

Reactant: C=CC[C@@](F)(CF)[C@@H](C)F
Product: C=CC/C(=C/F)C(C)F.F
Barrier: 276 kJ/mol
Reaction energy: 63 kJ/mol

Reactant: C=CC[C@@](F)(CF)[C@@H](C)F
Product: C=CC/C(CF)=C(/C)F.F
Barrier: 277 kJ/mol
Reaction energy: 55 kJ/mol

Reactant: C=CC[C@@](F)(CF)[C@@H](C)F
Product: C/C(F)=C(\F)CF.C=CC
Barrier: 279 kJ/mol
Reaction energy: 119 kJ/mol

* * *

Reactant: C#CC(CC)CC(F)=S
Product: C=C(F)SC=C=CCC
Barrier: 139 kJ/mol
Reaction energy: 41 kJ/mol

Reactant: C#CC(CC)CC(F)=S
Product: C=C.C=C=CCC(F)=S
Barrier: 251 kJ/mol
Reaction energy: 111 kJ/mol

Reactant: C#CC(CC)CC(F)=S
Product: CCC1=C=CSC(F)C1
Barrier: 260 kJ/mol
Reaction energy: 32 kJ/mol

Reactant: C#CC(CC)CC(F)=S
Product: C#CC(/C=C(\F)S)CC
Barrier: 263 kJ/mol
Reaction energy: 40 kJ/mol

Reactant: C#CC(CC)CC(F)=S
Product: C#CC(C=C=S)CC.F
Barrier: 269 kJ/mol
Reaction energy: 91 kJ/mol

Reactant: C#CC(CC)CC(F)=S
Product: CCC1C=CSC(F)=C1
Barrier: 310 kJ/mol
Reaction energy: -105 kJ/mol